Calculated reaction energies (gas phase, no zero-point energy; relative to separate molecules; closed-shell steps only; ±4 kJ/mol)

product, reaction energy (kJ/mol)

Reactions of C#[N+][O-].C=C(C)/C=C/C(C)=O
CC(=O)/C=C/C1(C)C=NOC1	-160  ([3+2] cycloaddition)
C=C(C)/C=C/C1(C)OC=NO1	-129  ([3+2] cycloaddition)
C=C(C)C1C=C(C)OC=NO1	-65  ([4+3] cycloaddition)

* * *

Reactions of C#[N+][O-].C=CC(=O)CB(O)O
OB(O)CC1=CCON=CO1	-72  ([4+3] cycloaddition)
C=CC(=O)CB(O)OCN=O	-12  (addition)

* * *

Reactions of C#[N+][O-].C=CC(=O)CS(C)=O
CS(=O)CC(=O)C1C=NOC1	-173  ([3+2] cycloaddition)

* * *

Reactions of CC(=O)/C=C/C(F)F.c1ccoc1
CC(=O)[C@@H]1[C@@H](C(F)F)[C@@H]2C=C[C@H]1O2	-62  ([4+2] cycloaddition)
C[C@@]1(/C=C/C(F)F)O[C@H]2C=C[C@@H]1O2	30  ([4+2] cycloaddition)
CC(=O)[C@@H](C=C(F)F)[C@H]1CC=CO1	-12  (addition)
C=C(/C=C/C(F)F)OC1C=COC1	43  (addition)
CC(=O)/C=C/C(F)(F)C1C=CCO1	-28  (addition)

* * *

Reactions of CC(=O)/C=C\C#N.c1ccoc1
CC1=C[C@@H](C#N)[C@H]2OC=C[C@H]2O1	-41  ([4+2] cycloaddition)
CC1=C[C@@H](C#N)[C@@H]2C=CO[C@@H]2O1	-53  ([4+2] cycloaddition)
C/C(O)=C/C(C#N)c1ccco1	-68  (addition)
CC(=O)/C=C\C1=N[C@@H]2C=C[C@H]1O2	50  ([4+2] cycloaddition)
CC(=O)[C@@H]1C=C=N[C@@H]2C=CO[C@@H]21	126  ([4+2] cycloaddition)
CC(=O)[C@@H]1C=C=N[C@H]2OC=C[C@H]21	118  ([4+2] cycloaddition)
C/C(=C/CC#N)Oc1ccoc1	-7  (addition)

* * *

Reactions of CC(=O)/C=C/CC#N.c1ccoc1
CC1=C[C@@H](CC#N)[C@@H]2C=CO[C@@H]2O1	-55  ([4+2] cycloaddition)
CC(=O)[C@@H](/C=C/C#N)[C@@H]1C=COC1	-18  (addition)

* * *

Reactions of C=CC(=O)CCCl.c1ccoc1
O=C(CCCl)[C@@H]1C[C@@H]2C=C[C@H]1O2	-54  ([4+2] cycloaddition)
O/C(=C\Cc1ccco1)CCCl	-81  (addition)
O/C(=C\Cc1ccoc1)CCCl	-69  (addition)
C=C/C(=C/CCl)OC1C=COC1	46  (addition)
C=C(C(=O)CCCl)C1C=CCO1	-28  (addition)
C=C=C(CCCl)OC1CC=CO1	93  (addition)

* * *

Reactions of C=CC(=O)CSC.c1ccoc1
CSCC1=CC[C@@H]2OC=C[C@@H]2O1	-38  ([4+2] cycloaddition)
C=C[C@@]1(CSC)O[C@@H]2C=C[C@H]1O2	38  ([4+2] cycloaddition)
C=C/C(=C\SC)OC1CC=CO1	20  (addition)
CSCC(=O)CCc1ccco1	-122  (addition)
CSCC(=O)CCc1ccoc1	-107  (addition)

* * *

Reactions of C=CC(=O)COC.c1ccoc1
COCC(=O)[C@@H]1C[C@@H]2C=C[C@H]1O2	-55  ([4+2] cycloaddition)
COCC1=CC[C@@H]2C=CO[C@@H]2O1	-49  ([4+2] cycloaddition)
COC/C(O)=C/Cc1ccco1	-80  (addition)
COC/C(O)=C/Cc1ccoc1	-71  (addition)

* * *

Reactions of COC/C=C\C(C)=O.c1ccoc1
COC[C@@H]1[C@H](C(C)=O)[C@@H]2C=C[C@H]1O2	-50  ([4+2] cycloaddition)
COC[C@@H]1C=C(C)O[C@H]2OC=C[C@H]21	-51  ([4+2] cycloaddition)

* * *

Reactions of CC(=O)/C=C/P(C)C.c1ccoc1
CC(=O)CC(c1ccoc1)P(C)C	-96  (addition)

* * *

Reactions of C=CC(=O)CCl.c1ccoc1
O=C(CCl)[C@@H]1C[C@@H]2C=C[C@H]1O2	-53  ([4+2] cycloaddition)
O=C(CCl)[C@@H]1C[C@H]2C=C[C@@H]1O2	-54  ([4+2] cycloaddition)
ClCC1=CC[C@@H]2C=CO[C@@H]2O1	-60  ([4+2] cycloaddition)
O/C(=C\Cc1ccco1)CCl	-82  (addition)
C=C/C(=C\Cl)OC1C=COC1	43  (addition)
C=C(C(=O)CCl)C1C=CCO1	-22  (addition)